Addition: 9 computed examples (gas phase, no zero-point energy; relative to separate molecules; closed-shell steps only; machine-learned potential, ±0.03 eV)

(barrier, reaction energy; eV)
Fc1cc[nH]c1.N=CCC1C=C1 → N[C@@H](CC1C=C1)[C@@]1(F)C=CN=C1: 1.03, -0.11
C/C(N)=C(\S)Br.C=C1CC1F → CC(=N)[C@@](S)(Br)[C@@]1(C)C[C@@H]1F: 1.25, -1.52
C=C=C=C(C)Cl.COC([SiH3])=S → C=C=C(C(=C)Cl)C([SiH3])(S)OC: 1.39, -0.47
CC/C=N\SC.O=NC1=CC1 → CS/N=C\CCC1C/C1=N/O: 1.66, -2.51
C#CC(C)N=C.CC(C)=N[SiH3] → C#CC(C)N(C)[SiH2]N=C(C)C: 1.78, -1.73
CNCC(=N)O.S=C=C1NN1 → CN/C=C(/O)NC1(C=S)NN1: 2.13, -1.34
Fc1cc[nH]c1.N=CCC1C=C1 → N=C(CC1C=C1)C1NCC=C1F: 2.47, -0.18
NC1=CONC1.NCOCN1C=CO1 → N[C@@H]1CNO[C@H]1NCOCN1C=CO1: 2.62, -0.97
C=CF.CCC1(O)CO1 → CCC1(OCCF)CO1: 2.63, -0.60